Computed reactions, easiest found (electronic energies, gas phase; products apart; closed-shell steps only)

Reactant: NO[C@@]12C[C@@H](N1)[C@H](O)CO2
Product: NOC1=N[C@@H]([C@H](O)CO)C1
Barrier: 38.8 ± 0.7 kcal/mol
Reaction energy: -1.2 ± 0.7 kcal/mol

Reactant: NO[C@@]12C[C@@H](N1)[C@H](O)CO2
Product: CO[C@]1(ON)C[C@H](C=O)N1
Barrier: 90.3 ± 0.7 kcal/mol
Reaction energy: +2.5 ± 0.7 kcal/mol

* * *

Reactant: CC1=C=C(C)SOC1
Product: C=C(C)C1=C(C)S1=O
Barrier: 20.2 ± 0.6 kcal/mol
Reaction energy: -9.5 ± 0.6 kcal/mol

Reactant: CC1=C=C(C)SOC1
Product: C=O.CC#CC(C)=S
Barrier: 26.2 ± 0.7 kcal/mol
Reaction energy: +0.8 ± 0.6 kcal/mol

Reactant: CC1=C=C(C)SOC1
Product: CC1=C(C(C)C=O)S1
Barrier: 47.0 ± 0.6 kcal/mol
Reaction energy: -12.4 ± 0.6 kcal/mol

Reactant: CC1=C=C(C)SOC1
Product: CC#C/C(C)=C\OS
Barrier: 54.0 ± 0.6 kcal/mol
Reaction energy: +1.5 ± 0.6 kcal/mol

* * *

Reactant: NCC1=N/C(=C\O)CCS1
Product: O/C=C1/CCSC2(CN2)N1
Barrier: 63.3 ± 0.7 kcal/mol
Reaction energy: +28.3 ± 0.7 kcal/mol

Reactant: NCC1=N/C(=C\O)CCS1
Product: NCC1NC(C=O)=CCS1
Barrier: 72.2 ± 0.7 kcal/mol
Reaction energy: +2.2 ± 0.7 kcal/mol

Reactant: NCC1=N/C(=C\O)CCS1
Product: NC[C@@]12N=C(CCS1)[C@@H]2O
Barrier: 75.6 ± 0.7 kcal/mol
Reaction energy: +55.8 ± 0.7 kcal/mol

Reactant: NCC1=N/C(=C\O)CCS1
Product: N/C=C1/N=C(CO)CCS1
Barrier: 93.6 ± 0.8 kcal/mol
Reaction energy: +1.5 ± 0.7 kcal/mol

* * *

Reactant: OC/[O+]=C/Cc1ccccc1
Product: c1ccc(CC2OC[OH+]2)cc1
Barrier: 28.3 ± 0.5 kcal/mol
Reaction energy: +22.4 ± 0.4 kcal/mol

Reactant: OC/[O+]=C/Cc1ccccc1
Product: [OH+]=COCCc1ccccc1
Barrier: 45.3 ± 0.5 kcal/mol
Reaction energy: -13.3 ± 0.5 kcal/mol

* * *

Reactant: C#CC(=S)CO
Product: C=C=C=S.C=O
Barrier: 48.8 ± 0.4 kcal/mol
Reaction energy: +22.5 ± 0.4 kcal/mol

Reactant: C#CC(=S)CO
Product: C#C/C(S)=C\O
Barrier: 58.6 ± 0.4 kcal/mol
Reaction energy: -3.4 ± 0.4 kcal/mol

Reactant: C#CC(=S)CO
Product: C#CC(=C)SO
Barrier: 71.1 ± 0.5 kcal/mol
Reaction energy: +10.5 ± 0.4 kcal/mol

Reactant: C#CC(=S)CO
Product: O/C=C1\CC1=S
Barrier: 72.2 ± 0.4 kcal/mol
Reaction energy: +6.5 ± 0.4 kcal/mol

Reactant: C#CC(=S)CO
Product: C1OCC2=C1S2
Barrier: 79.7 ± 0.4 kcal/mol
Reaction energy: +35.2 ± 0.4 kcal/mol

Reactant: C#CC(=S)CO
Product: C=C1OCC1=S
Barrier: 80.8 ± 0.4 kcal/mol
Reaction energy: -7.2 ± 0.4 kcal/mol

Reactant: C#CC(=S)CO
Product: C#CC=S.C=O
Barrier: 95.9 ± 2.0 kcal/mol
Reaction energy: +24.9 ± 0.4 kcal/mol

* * *

Reactant: C/C(=C(\O)F)C1(N)CC1
Product: CC(=C=O)C1(N)CC1.F
Barrier: 47.9 ± 0.6 kcal/mol
Reaction energy: +7.8 ± 0.6 kcal/mol

Reactant: C/C(=C(\O)F)C1(N)CC1
Product: CC(C(=O)F)=C1CC1.N
Barrier: 53.5 ± 0.6 kcal/mol
Reaction energy: -0.9 ± 0.6 kcal/mol

Reactant: C/C(=C(\O)F)C1(N)CC1
Product: CC(C(=O)F)C1(N)CC1
Barrier: 61.5 ± 0.6 kcal/mol
Reaction energy: -21.9 ± 0.6 kcal/mol

Reactant: C/C(=C(\O)F)C1(N)CC1
Product: CC/C(N)=C(\C)C(=O)F
Barrier: 64.1 ± 0.7 kcal/mol
Reaction energy: -44.6 ± 0.6 kcal/mol

Reactant: C/C(=C(\O)F)C1(N)CC1
Product: C/C(=C(\O)F)C1([NH3+])[CH-]C1
Barrier: 73.8 ± 0.6 kcal/mol
Reaction energy: +70.5 ± 0.6 kcal/mol

* * *

Reactant: C/C=C(C)/C(S)=N/N
Product: CC/C(C)=C(\[S-])N=[NH2+]
Barrier: 38.4 ± 0.6 kcal/mol
Reaction energy: +14.9 ± 0.6 kcal/mol

Reactant: C/C=C(C)/C(S)=N/N
Product: C=C/C(C)=C(/S)NN
Barrier: 72.6 ± 0.6 kcal/mol
Reaction energy: +15.3 ± 0.6 kcal/mol

* * *

Reactant: O=N[C@@]1(Cl)NOC[C@@H]1O
Product: Cl.O=NC1=NOCC1O
Barrier: 28.8 ± 0.7 kcal/mol
Reaction energy: +1.9 ± 0.6 kcal/mol

Reactant: O=N[C@@]1(Cl)NOC[C@@H]1O
Product: O=CCON/C(Cl)=N/O
Barrier: 34.1 ± 0.7 kcal/mol
Reaction energy: -6.5 ± 0.6 kcal/mol